Calculated relative energies of isomers, kcal/mol (electronic energies, gas phase; best shapes found; from a machine-learned potential, ±0.6 kcal/mol)

| isomer | energy |
|---|---|
| C[C@H]1CCP=C(N)[C@@H]1C | 0 |
| CC1=C(N)PCCC1C | 1 |
| C[C@H]1CCP2[C@H](N)[C@@]12C | 4 |
| CC1=C([NH3+])[P-]CCC1C | 46 |